Isomers, calculated energies in kcal/mol (electronic energies, gas phase; best shapes found; ±0.6 kcal/mol)

CC/C(F)=C1\CC[C]N1  0.0
C#CN/C(C)=C(\F)CC  5.0
CCC1(F)C=[C-][NH+]=C1C  19.8
CC/C(F)=C(\C)C1=CN1  33.3